Calculated reactions, lowest barriers found (electronic energies, gas phase; products apart; machine-learned potential, ±0.6 kcal/mol)

# CO[C@H](Cl)[C@H](C)C(=O)Cl
- CO/C=C(\C)C(=O)Cl.Cl: Ea = 40.5 kcal/mol; reaction energy 13.8 kcal/mol  (loss of hydrogen chloride)
- COC(Cl)C(C)=C=O.Cl: Ea = 49.4 kcal/mol; reaction energy 29.2 kcal/mol  (loss of hydrogen chloride)
- CO[C@@H](C(=O)Cl)[C@@H](C)Cl: Ea = 70.6 kcal/mol; reaction energy 5.0 kcal/mol
- COC(Cl)/C(C)=C(\O)Cl: Ea = 77.2 kcal/mol; reaction energy 16.4 kcal/mol  ([1,3] hydrogen shift)
- CO[C@H](Cl)[C@H](C)Cl.[C-]#[O+]: Ea = 83.7 kcal/mol; reaction energy 9.9 kcal/mol  (loss of carbon monoxide)
- C[C@H]1[C@@H](Cl)OC[C@]1(O)Cl: Ea = 87.8 kcal/mol; reaction energy 0.2 kcal/mol